Easiest reactions found, calculated (gas phase, no zero-point energy; machine-learned potential, ±0.4 kcal/mol)

reactant: C=C=C=C(N)[SiH3]
product: CC#CC(N)=[SiH2]
barrier: 51.0 kcal/mol
reaction energy: 9.2 kcal/mol

reactant: C=C=C=C(N)[SiH3]
product: C=C=CC(=N)[SiH3]
barrier: 52.2 kcal/mol
reaction energy: -7.9 kcal/mol

reactant: C=C=C=C(N)[SiH3]
product: NC1C#CC[SiH2]1
barrier: 78.2 kcal/mol
reaction energy: 26.5 kcal/mol